Loss of methanol: 6 computed examples (electronic energies, gas phase; closed-shell steps only; from a machine-learned potential, ±3 kJ/mol)

(barrier; kJ/mol)
C/C=C(/CNN)OC | CC=C=CNN.CO | 336
C=C(C)/C=C(\N)OC | C=C(C)C=C=N.CO | 236
COC(C)(C)/N=C(\F)CCO | C=C(C)/N=C(\F)CCO.CO | 292
COCC(CCl)SN=O | C=C(CCl)SN=O.CO | 267
C=C(OC)C(S)(CN)CO | C=C(OC)C(=S)CN.CO | 323
COC(C)(C)C(F)F | CC(C)=C(F)F.CO | 335